Computed activation energies (gas phase, no zero-point energy; relative to separate molecules; closed-shell steps only)

Reactions of C=CC(=O)N(C)C=C

| product | barrier (kcal/mol) | kind |
|---|---|---|
| C[N+]1=CCCC=C1[O-] | 51.9 ± 2.1 | ring closure (ring of 6) |
| C=C[N+](=C)/C([O-])=C\C | 58.5 ± 0.6 | [1,5] hydrogen shift |
| C=C=NC.CC=C=O | 68.1 ± 0.6 |  |
| C=C=C=O.C=CNC | 80.1 ± 0.6 |  |
| C/C=N\C.C=C=C=O | 90.9 ± 0.6 |  |
| C=C1C(C)C(=O)N1C | 94.6 ± 0.6 |  |

Reactions of C[C@H](Cl)CC(=N)[C@](C)(O)Cl

| product | barrier (kcal/mol) | kind |
|---|---|---|
| CC(=O)C(=N)CC(C)Cl.Cl | 37.0 ± 0.7 | loss of hydrogen chloride |
| C=C(O)C(=N)CC(C)Cl.Cl | 47.1 ± 0.7 | loss of hydrogen chloride |
| C=CCC(=N)C(C)(O)Cl.Cl | 61.0 ± 0.7 | loss of hydrogen chloride |
| C=C(N)C(C)(O)Cl.C=CCl | 72.5 ± 0.7 |  |
| C=C(Cl)C(=N)CC(C)Cl.O | 80.3 ± 0.7 | loss of water |

Reactions of CC[C@H](C)N(CC)[C@@H](N)O

| product | barrier (kcal/mol) | kind |
|---|---|---|
| CCNC(C)CC.NC=O | 38.1 ± 0.7 |  |
| CCC(C)N(C=O)CC.N | 42.4 ± 0.7 | loss of ammonia |
| C.C/C=C/N(CC)C(N)O | 102.6 ± 0.7 | loss of methane |

Reactions of CCN(C)/C(C(=O)F)=C(\C)F

| product | barrier (kcal/mol) | kind |
|---|---|---|
| CCN(C)C1=C(F)OC1(C)F | 55.9 ± 0.8 | ring closure (ring of 4) |
| C/N=C(\C(=O)F)C(C)F.C=C | 57.2 ± 0.8 | loss of ethylene |
| C=C.CN/C(C(=O)F)=C(\C)F | 73.7 ± 0.8 | loss of ethylene |
| C=C=C(C(=O)F)N(C)CC.F | 81.0 ± 0.8 | loss of hydrogen fluoride |

Reactions of C=CC(O)[N+](=O)[O-]

| product | barrier (kcal/mol) | kind |
|---|---|---|
| C=CC=O.O=NO | 23.0 ± 0.5 |  |
| O=NOC/C=C/O | 37.1 ± 0.5 | [2,3] sigmatropic shift |
| O=NOC/C=C\O | 41.0 ± 0.5 | [2,3] sigmatropic shift |
| C=CC(O)ON=O | 50.5 ± 0.5 | [1,2] shift of a group |
| C=C=CO.O=NO | 56.7 ± 0.5 |  |

Reactions of C=CC(CO)SC#N

| product | barrier (kcal/mol) | kind |
|---|---|---|
| OC/C=C/CN=C=S | 26.1 ± 0.6 | [3,3] sigmatropic shift |
| OC/C=C\CN=C=S | 28.0 ± 0.6 | [3,3] sigmatropic shift |
| C=C/C=C\O.N=C=S | 43.0 ± 0.6 |  |
| C/C=C/SC#N.C=O | 47.8 ± 0.6 | loss of formaldehyde |
| C=C=CCO.N=C=S | 58.3 ± 0.6 |  |
| C=CC1COC(=N)S1 | 59.9 ± 0.6 |  |

Reactions of C=CC(O)N(C)C

| product | barrier (kcal/mol) | kind |
|---|---|---|
| C=CC=O.CNC | 36.8 ± 0.5 | loss of dimethylamine |
| C/C=C/O.C=NC | 58.0 ± 0.5 |  |
| C=C.CN(C)C=O | 70.8 ± 0.5 | loss of ethylene |
| C=[C-]C(O)[NH+](C)C | 71.0 ± 0.5 | [1,3] hydrogen shift |
| C=CC(=O)N(C)C.[H][H] | 72.5 ± 0.5 | loss of hydrogen |

Reactions of C=CC(O)OC(F)(F)F

| product | barrier (kcal/mol) | kind |
|---|---|---|
| C=CC=O.OC(F)(F)F | 35.0 ± 0.6 |  |
| O[C@H]1C[C@@H]1OC(F)(F)F | 57.8 ± 0.6 |  |
| C[C@H]1O[C@H]1OC(F)(F)F | 69.6 ± 0.6 |  |

Reactions of CO/C(C)=C(/C#CN)C(C)C

| product | barrier (kcal/mol) | kind |
|---|---|---|
| CO/C(C)=C(/C1=[C-][NH2+]1)C(C)C | 62.6 ± 0.8 | ring closure (ring of 3) |
| CC(C)C(=C=CN)C1(C)CO1 | 78.6 ± 0.8 |  |

Reactions of CC[C@H](C)C[C@@](C)(C#N)C=N

| product | barrier (kcal/mol) | kind |
|---|---|---|
| C#N.CCC(C)CC(C)=C=N | 49.6 ± 0.8 | loss of hydrogen cyanide |
| C#N.CC[C@H](C)C[C@@H](C)C#N | 98.0 ± 0.8 | loss of hydrogen cyanide |

Reactions of FC1=CN(CCl)CC1F

| product | barrier (kcal/mol) | kind |
|---|---|---|
| F.Fc1ccn(CCl)c1 | 45.6 ± 0.7 | loss of hydrogen fluoride |
| F[C@H]1C=[N+](CCl)[CH-][C@H]1F | 59.3 ± 0.6 | hydrogen shift |
| F[C@H]1C[C@@]1(F)/C=N/CCl | 65.8 ± 2.1 | [1,3] shift of a group |
| C=N/C=C(/F)C(F)CCl | 78.9 ± 0.6 |  |
| FC1=C[NH+]([CH-]Cl)CC1F | 85.6 ± 0.6 | [1,2] hydrogen shift |

Reactions of C1C2=C1SSS2.CN(C)C#CS

| product | barrier (kcal/mol) | kind |
|---|---|---|
| CN(C)C(=C=S)[C@]12C[C@H]1SSS2 | -1.8 ± 0.9 | addition |